Calculated barriers (gas phase, electronic energies; relative to separate molecules; machine-learned potential, ±0.6 kcal/mol)

Reactant: NC(=O)C1=NCCC1Cl
Product: Cl.NC(=O)C1=CCC=N1
Barrier: 49.2 kcal/mol

Reactant: NC(=O)C1=NCCC1Cl
Product: N=C(O)C1=NCCC1Cl
Barrier: 49.4 kcal/mol

Reactant: NC(=O)C1=NCCC1Cl
Product: Cl.NC(=O)C1=NCC=C1
Barrier: 55.7 kcal/mol

Reactant: NC(=O)C1=NCCC1Cl
Product: N/C(O)=C1/N=CCC1Cl
Barrier: 88.7 kcal/mol

Reactant: NC(=O)C1=NCCC1Cl
Product: C/C=N\C(=C\Cl)C(N)=O
Barrier: 95.2 kcal/mol

Reactant: NC(=O)C1=NCCC1Cl
Product: C=N/C(C(N)=O)=C(\C)Cl
Barrier: 95.5 kcal/mol

* * *

Reactant: BN(C)CC#N.NC#CS
Product: BN(C)CC(=N)C(S)=C=N
Barrier: 22.0 kcal/mol

Reactant: BN(C)CC#N.NC#CS
Product: BN(C)C/C=N/C(N)=C=S
Barrier: 26.8 kcal/mol

* * *

Reactant: C=CSC(C)C(=O)O
Product: C=CC(=O)O.CC=S
Barrier: 44.0 kcal/mol

Reactant: C=CSC(C)C(=O)O
Product: C/C=C(/O)OCC=S
Barrier: 49.9 kcal/mol

Reactant: C=CSC(C)C(=O)O
Product: C[C@H]1OC(=O)[C@@H](C)S1
Barrier: 51.9 kcal/mol

Reactant: C=CSC(C)C(=O)O
Product: C[C@H]1OC(=O)[C@H](C)S1
Barrier: 54.6 kcal/mol

Reactant: C=CSC(C)C(=O)O
Product: CC1SCCOC1=O
Barrier: 58.9 kcal/mol

Reactant: C=CSC(C)C(=O)O
Product: C=CSC(C)=C(O)O
Barrier: 74.1 kcal/mol

Reactant: C=CSC(C)C(=O)O
Product: C=CSCC.O=C=O
Barrier: 74.5 kcal/mol

* * *

Reactant: C[C@H]1OCS[C@](C)(F)O1
Product: C=C1OC(C)OCS1.F
Barrier: 48.2 kcal/mol

Reactant: C[C@H]1OCS[C@](C)(F)O1
Product: C=COC(C)(F)SCO
Barrier: 70.2 kcal/mol

* * *

Reactant: CC(=O)C(=C=S)CN
Product: C=N.CC(O)=C=C=S
Barrier: 39.9 kcal/mol

Reactant: CC(=O)C(=C=S)CN
Product: CC(=O)C#CSCN
Barrier: 39.9 kcal/mol

Reactant: CC(=O)C(=C=S)CN
Product: CC1(O)NCC1=C=S
Barrier: 62.0 kcal/mol

Reactant: CC(=O)C(=C=S)CN
Product: NC/C(C=S)=C1/CO1
Barrier: 64.5 kcal/mol

Reactant: CC(=O)C(=C=S)CN
Product: C=C=O.NCC#CS
Barrier: 68.8 kcal/mol

* * *

Reactant: CO/C(=C/O)C(=O)F
Product: CO/C(C=O)=C(/O)F
Barrier: 11.6 kcal/mol

Reactant: CO/C(=C/O)C(=O)F
Product: COC(=C=O)C=O.F
Barrier: 25.8 kcal/mol